Easiest computed reactions found for C=CC/C=C\C#N, by partner (electronic energies, gas phase; relative to separate molecules; closed-shell steps only)

ozone: C=CC[C@@H]1OOO[C@@H]1C#N, barrier 5.4 ± 0.7 kcal/mol, ΔE -49.0 ± 0.7 kcal/mol
nitrone: C=CC/C=C\C1=NCN(C)O1, barrier 14.7 ± 0.8 kcal/mol, ΔE -22.4 ± 0.8 kcal/mol
1,3-butadiene: C=CC[C@@H]1CC=CC[C@@H]1C#N, barrier 22.2 ± 0.8 kcal/mol, ΔE -42.9 ± 0.8 kcal/mol
vinyl alcohol: C=CC/C=C\C(=N)CC=O, barrier 25.0 ± 0.7 kcal/mol, ΔE -11.4 ± 0.7 kcal/mol
water: C=CCC(O)CC#N, barrier 52.0 ± 0.6 kcal/mol, ΔE -13.2 ± 0.6 kcal/mol
methyl vinyl ether: C=CC[C@@H](C)[C@H](C#N)CC=O, barrier 71.9 ± 2.2 kcal/mol, ΔE -39.8 ± 0.8 kcal/mol